Calculated barriers for different R in [R]C=CC=C with formonitrile oxide ([3+2] cycloaddition) (electronic energies, gas phase; relative to separate molecules; lowest routes found; machine-learned potential)

R = amino: C#[N+][O-].C=C/C=C/N → C=C[C@@H]1C=NO[C@H]1N

barrier, kcal/mol
C#[N+][O-].C=C/C=C/CC → C=C[C@@H]1C=NO[C@H]1CC: 14.2 ± 0.7
C#[N+][O-].C=C/C=C/C(F)F → C=C[C@@H]1C=NO[C@H]1C(F)F: 17.1 ± 0.7
C#[N+][O-].C=CC=C → C=CC1C=NOC1: 14.1 ± 0.5
C#[N+][O-].C=C/C=C/C(C)(C)C → C=C[C@@H]1C=NO[C@H]1C(C)(C)C: 14.2 ± 0.8
C#[N+][O-].C=C/C=C/N → C=C[C@@H]1C=NO[C@H]1N: 11.7 ± 0.6
C#[N+][O-].C=C/C=C/c1ccc(F)cc1 → C=C[C@@H]1C=NO[C@H]1c1ccc(F)cc1: 13.8 ± 1.0